Easiest reactions found, calculated (electronic energies, gas phase; products apart; closed-shell steps only)

reaction, barrier, reaction energy (kcal/mol)
CCC1CCNC1 >> CC[C-]1CC[NH2+]C1  76 ± 1  +70 ± 1
CCC1CCNC1 >> CCC1[CH-]C[NH2+]C1  76 ± 1  +71 ± 1
CCC1CCNC1 >> C=NCCCCC  104 ± 1  +11 ± 1
NOC1=NP2C(=C=O)N2O1 >> NOC(=O)N=P#[N+]C#C[O-]  3 ± 1  -18 ± 1
C=C(C)C(CC)C(=O)CC >> CCC(=O)[C@]1(CC)C[C@@H]1C  71 ± 1  +5 ± 1
C=C(C)C(CC)C(=O)CC >> C=C(C)C(CC)/C(O)=C/C  76 ± 1  +13 ± 1
C=C(C)C(CC)C(=O)CC >> CCC(=O)C(CC)=C(C)C  82 ± 1  +1 ± 1
C=C(C)C(CC)C(=O)CC >> C=C(C)CCC.CC=C=O  91 ± 1  +31 ± 1
CCCP(Cl)C=O >> C=CC.O/C=P/Cl  52 ± 1  +33 ± 1
CCCP(Cl)C=O >> C=CC.O=CPCl  56 ± 1  +32 ± 1
CCCP(Cl)C=O >> CCCPCl.[C-]#[O+]  57 ± 1  +1 ± 1
CCCP(Cl)C=O >> C=O.CC/C=P/Cl  66 ± 1  +28 ± 1
CCCP(Cl)C=O >> CCCC1OP1Cl  67 ± 2  -3 ± 1
CSC(=N)C[BH-]1[OH+]C1(C)O >> CSC(=N)CB1OC1(C)O.[H][H]  46 ± 1  +13 ± 1
CSC(=N)C[BH-]1[OH+]C1(C)O >> C.CSC(=N)CBC(=O)O  81 ± 1  +4 ± 1
CC(=O)[C@H](N)[C@@](C)(N)O >> C/C(O)=C\N.CC(N)=O  31 ± 1  +12 ± 1
CC(=O)[C@H](N)[C@@](C)(N)O >> CC(=O)C(N)C(C)=O.N  39 ± 1  +9 ± 1
CC(=O)[C@H](N)[C@@](C)(N)O >> C[C@@]1(O)O[C@](C)(N)[C@H]1N  50 ± 1  +10 ± 1
CC(=O)[C@H](N)[C@@](C)(N)O >> CC(=N)C(N)C(C)=O.O  53 ± 1  +13 ± 1
CC(=O)[C@H](N)[C@@](C)(N)O >> C[C@](N)(O)[C@H]1N[C@]1(C)O  63 ± 1  +22 ± 1
CC(=O)[C@H](N)[C@@](C)(N)O >> C/C(O)=C(\N)C(C)(N)O  72 ± 1  +6 ± 1
C=CCN1C=CCCO1 >> C=CCC1C=NOCC1  36 ± 1  -12 ± 1
C=CCN1C=CCCO1 >> C1=NOCCC1.C=C=C  65 ± 1  +23 ± 1
C=C1C(C)=N[C@H](S)[C@H]1C >> C=C1C(C)=[NH+][C@H]([S-])[C@H]1C  32 ± 1  +21 ± 1
C=C1C(C)=N[C@H](S)[C@H]1C >> C=C(CC)/C(C)=N\C=S  75 ± 1  +18 ± 1